Computed reactions, easiest found (electronic energies, gas phase; reactants and products apart; closed-shell steps only)

reaction, barrier, reaction energy (kcal/mol)
C/C(F)=C(\F)Br.C=C1C(=O)C1C >> C[C@H]1C2=C1O[C@](C)(F)[C@](F)(Br)C2  30.1 ± 0.9  -27.1 ± 0.8
C/C(F)=C(\F)Br.C=C1C(=O)C1C >> C[C@H]1C2=C1O[C@@](F)(Br)[C@@](C)(F)C2  33.2 ± 0.9  -23.0 ± 0.8
C/C(F)=C(\F)Br.C=C1C(=O)C1C >> CC1C(O)=C1CC/C(F)=C(\F)Br  56.8 ± 0.9  -13.3 ± 0.8
CC(O)CSN >> CC(O)C=S.N  59.8 ± 0.4  10.0 ± 0.4
CC(O)CSN >> CC=O.[CH2-][SH+]N  65.9 ± 0.4  64.8 ± 0.4
CC(O)CSN >> C/C=C/SN.O  67.9 ± 0.4  15.4 ± 0.4
CC(O)CSN >> C=CCSN.O  72.4 ± 0.4  16.3 ± 0.4
CC(O)CSN >> CC(=O)CSN.[H][H]  91.8 ± 0.4  23.9 ± 0.4
CC(O)CSN >> C.NSCC=O  91.9 ± 0.4  14.4 ± 0.4
CC(O)CSN >> CCC(O)SN  96.2 ± 0.4  0.0 ± 0.4
CC1(/C=C(/S)C=O)CC1 >> CC1(/C=C2/SC2O)CC1  36.1 ± 0.7  15.3 ± 0.6
CC1(/C=C(/S)C=O)CC1 >> CC1=CC(S)(C=O)CC1  42.2 ± 0.7  -22.9 ± 0.6
CC1(/C=C(/S)C=O)CC1 >> CC1=CC(S)=COCC1  48.3 ± 2.1  -10.0 ± 0.6
C/C=C/NBS.FC(=S)C(=S)S >> C[C@H](/C=[NH+]/BS)[C@](F)([S-])C(=S)S  11.3 ± 0.8  7.8 ± 0.9
C/C=C/NBS.FC(=S)C(=S)S >> CCC(NBS)SC(=S)C(F)=S  14.6 ± 0.8  -19.6 ± 0.9
C/C=C/NBS.FC(=S)C(=S)S >> CC(CNBS)SC(=S)C(F)=S  16.6 ± 0.8  -18.4 ± 0.8
C/C=C/NBS.FC(=S)C(=S)S >> C[C@H](/C=N/BS)S[C@H](F)C(=S)S  25.4 ± 0.8  -10.0 ± 0.8
C/C=C/NBS.FC(=S)C(=S)S >> C/C=C/NB(S)S/C(S)=C(\F)S  32.2 ± 0.8  -29.3 ± 0.8